Calculated reactions, lowest barriers found (gas phase, electronic energies; products apart, ions in contact; closed-shell steps only; from a machine-learned potential)

**C=CP(Cl)C(=C)C(S)Br**
1. Br.C=CP(Cl)C(=C)C=S; Ea = 121 ± 3 kJ/mol; ΔE = 58 ± 3 kJ/mol
2. C=CP(Cl)[C@]1(C)S[C@H]1Br; Ea = 216 ± 9 kJ/mol; ΔE = -30 ± 3 kJ/mol
3. C=C1C(Br)SCCP1Cl; Ea = 223 ± 9 kJ/mol; ΔE = -100 ± 3 kJ/mol
4. C#C.C/C(=P\Cl)C(S)Br; Ea = 255 ± 3 kJ/mol; ΔE = 149 ± 3 kJ/mol
5. C#CC(S)Br.C/C=P/Cl; Ea = 258 ± 3 kJ/mol; ΔE = 162 ± 3 kJ/mol
**C=[N+](C)CCOC**
1. C=C[N+](=C)C.CO; Ea = 241 ± 2 kJ/mol; ΔE = 52 ± 2 kJ/mol
2. C/C=[O+]/C.C=NC; Ea = 293 ± 2 kJ/mol; ΔE = 126 ± 2 kJ/mol
3. C=NCC[O+](C)C; Ea = 298 ± 2 kJ/mol; ΔE = 131 ± 2 kJ/mol
4. C[NH+]1CCOCC1; Ea = 315 ± 2 kJ/mol; ΔE = -68 ± 2 kJ/mol
5. C=NC.C[O+]1CC1; Ea = 318 ± 2 kJ/mol; ΔE = 237 ± 2 kJ/mol
6. COCC=[N+](C)C; Ea = 357 ± 2 kJ/mol; ΔE = -1 ± 2 kJ/mol